Lowest calculated barriers found (gas phase, no zero-point energy; reactants and products apart; closed-shell steps only)

product, barrier, reaction energy (kcal/mol)

# N#Cc1ccc(C(Cl)Cl)cc1
N#CC1(Cl)C=CC(=CCl)C=C1	70 ± 2	+30 ± 1  ([1,5] shift of a group)
# C/C(N)=C(/S)Br.C1NCSO1
C[C@](N)([C@@H]1NCSO1)[C@@H](S)Br	69 ± 1	-22 ± 1  (addition)
# CPN(O)C=O.Oc1co[nH]os1
CPN(O)C(O)Oc1co[nH]os1	22 ± 1	+1 ± 1  (addition)
# C=C(C)C1=CCCSN1
CC1=C2NSCCC2C1	50 ± 1	+14 ± 1  (ring closure (ring of 4))
C=C(C)C(=N)CCC=S	63 ± 1	+7 ± 1
# CC[C@@H]1ON(CC)[C@H]1O
CC/N=C\O.CCC=O	46 ± 2	-31 ± 1  (retro-[2+2] cycloaddition)
# O=C[C@H]1[C@H]2CCC[C@@H]12
O=C=CC1CCCC1	53 ± 2	-5 ± 1
# CN(C)[C@@H]1CC[C@]1(N)O
CN(C)C1CCC1=O.N	45 ± 1	+11 ± 1  (loss of ammonia)
CN(C)C1CCC1=N.O	59 ± 1	+16 ± 1  (loss of water)
CCC(C(=N)O)N(C)C	67 ± 1	-14 ± 1
# CC1=COC(C)(C)CS1
C=C(C)C.CC(=S)C=O	48 ± 1	+29 ± 1  (retro-[4+2] cycloaddition)
C=C(C)CSC(C)C=O	53 ± 1	+11 ± 1
C=C(C)CS/C(C)=C\O	65 ± 1	+14 ± 1
CC(C)=CSC(C)C=O	69 ± 1	+9 ± 1
CC(=S)C1CC(C)(C)O1	76 ± 2	+18 ± 1  ([1,3] shift of a group)
CCC1(C)OC=C(C)S1	80 ± 1	+3 ± 1
C[C-]1CSC(C)(C)C=[O+]1	89 ± 1	+51 ± 1